[R]C1CO1 with cyanomethanide: calculated barriers for 8 substituents R (gas phase, electronic energies; relative to the pair in contact; lowest routes found; from a machine-learned potential)

R = vinyl: C=CC1CO1.[CH2-]C#N → C=CC([O-])CCC#N

barrier, kcal/mol
COC1CO1.[CH2-]C#N → COC([O-])CCC#N: 10.3 ± 0.6
CN(C)C1CO1.[CH2-]C#N → CN(C)C([O-])CCC#N: 10.7 ± 0.6
C1CO1.[CH2-]C#N → N#CCCC[O-]: 11.1 ± 0.4
C=CC1CO1.[CH2-]C#N → C=CC([O-])CCC#N: 11.1 ± 0.6
CC#CC1CO1.[CH2-]C#N → CC#CC([O-])CCC#N: 11.2 ± 0.6
FC(F)(F)c1ccc(C2CO2)cc1.[CH2-]C#N → N#CCCC([O-])c1ccc(C(F)(F)F)cc1: 11.6 ± 1.1
C=CCC1CO1.[CH2-]C#N → C=CCC([O-])CCC#N: 11.7 ± 0.7
[CH2-]C#N.c1cc(C2CO2)ccn1 → N#CCCC([O-])c1ccncc1: 11.8 ± 0.8